Easiest reactions found, calculated (gas phase, electronic energies; relative to separate molecules; products apart, ions in contact; closed-shell steps only)

reaction, reaction energy, barrier (kcal/mol)
C=CC(=C)NC.CNC=S>>CNC1=CCSC(NC)C1  -20 ± 1  25 ± 1
C=C1C(=S)CCC1/C(F)=N/C>>C=N[C@]1(F)[C@@H]2CCC(=S)[C@@]21C  14 ± 1  55 ± 1
C=C1C(=S)CCC1/C(F)=N/C>>C=CC(C(C)=C=S)/C(F)=N/C  27 ± 1  96 ± 2
C=C1C(=S)CCC1/C(F)=N/C>>C/N=C(\F)C1=C(C)C(=S)CC1  -9 ± 1  99 ± 2
C=C[C@](C)(N)[C@@](C)(Cl)[C@@H](N)F>>C=C[C@](C)(N)C(=C)[C@@H](N)F.Cl  19 ± 1  52 ± 1
C=C[C@](C)(N)[C@@](C)(Cl)[C@@H](N)F>>C/C(Cl)=C(\N)F.C/C=C(/C)N  20 ± 1  60 ± 1
C=C[C@](C)(N)[C@@](C)(Cl)[C@@H](N)F>>C[C@H]1N[C@@H](F)[C@](C)(Cl)[C@@]1(C)N  -18 ± 1  62 ± 1
C=C[C@](C)(N)[C@@](C)(Cl)[C@@H](N)F>>C[C@]1(N)CCN[C@@H](F)[C@]1(C)Cl  -18 ± 1  66 ± 1
C=C[C@](C)(N)[C@@](C)(Cl)[C@@H](N)F>>C[C@@H]1[C@](C)(N)[C@@](C)(Cl)[C@@]1(N)F  -7 ± 1  93 ± 1
C=C[C@](C)(N)[C@@](C)(Cl)[C@@H](N)F>>C[C@@]1(Cl)[C@@](C)(N)CC[C@]1(N)F  -22 ± 1  105 ± 1
C=C[C@](C)(N)[C@@](C)(Cl)[C@@H](N)F>>C[C@]1(N)CCC[C@]1(Cl)[C@@H](N)F  -19 ± 1  105 ± 1
O=C(Br)/C=C/C(O)S>>O/C(Br)=C\[C@H]1S[C@H]1O  16 ± 1  41 ± 1
O=C(Br)/C=C/C(O)S>>[Br-].[O+]#C/C=C/C(O)S  39 ± 1  43 ± 1
O=C(Br)/C=C/C(O)S>>O.O=C(Br)/C=C/C=S  10 ± 1  43 ± 1
O=C(Br)/C=C/C(O)S>>O=C/C=C/C(=O)Br.S  13 ± 1  49 ± 2
O=C(Br)/C=C/C(O)S>>O=C(Br)C[C@H]1S[C@H]1O  -2 ± 1  52 ± 1
O=C(Br)/C=C/C(O)S>>O=C(Br)C[C@H]1S[C@@H]1O  -2 ± 1  56 ± 1
O=C(Br)/C=C/C(O)S>>O/C(Br)=C\[C@H]1O[C@@H]1S  28 ± 1  61 ± 1
C=C(C)C[Si](C)(C)OC>>C.C=C(C)C[Si](=C)OC  54 ± 1  91 ± 1
C=C(C)C[Si](C)(C)OC>>CO[Si]1(C)CC(C)(C)C1  5 ± 1  96 ± 1
C=C(C)C[Si](C)(C)OC>>CC[C@]1(C)C[Si@]1(C)OC  26 ± 1  101 ± 1
NC(=O)C(=O)/C=C/C(O)c1ccc(Cl)cc1>>Clc1ccccc1.NC(=O)C(=O)/C=C/C=O  14 ± 1  87 ± 1
O=C(/C=C\CO)c1ccccc1>>O/C=C/C=C(\O)c1ccccc1  4 ± 1  33 ± 1
O=C(/C=C\CO)c1ccccc1>>O=C/C=C\C(O)=C1\C=CC=CC1  24 ± 1  67 ± 2
O=C(/C=C\CO)c1ccccc1>>O=C1C=CCO[C@H]2C=CC=C[C@H]12  27 ± 1  72 ± 1
O=C(/C=C\CO)c1ccccc1>>C=CC(=O)c1ccccc1.C=O  21 ± 1  98 ± 1
O=C1NN=C1F.OC(P)=C=CS>>N/N=C(/F)C(=O)OC(P)=C=CS  -38 ± 1  22 ± 1
O=C1NN=C1F.OC(P)=C=CS>>O=C/C(F)=N\NPC(O)=C=CS  -38 ± 1  43 ± 1